Isomers, calculated energies in kJ/mol (gas phase, electronic energies; best shapes found; ±3 kJ/mol)

CC#CCOP(=O)(OC)OC  0
C=C=C(C)OP(=O)(OC)OC  4
CC#CC1OP1(O)(OC)OC  174

---

C/C=N/N=C(\C)N(O)CO  0
C=CN/N=C(\C)N(O)CO  57
C[C@@H]1N=N[C@@]1(C)N(O)CO  95
C=C(/N=N\CC)N(O)CO  131

---

CC[C@@H](C)[C@@H](C)/C=N\C  0
C=C(CNC)C(C)CC  21
CC[C@@H](C)[C@]1(C)CN1C  50
[CH2-]/[N+](C)=C(\C)C(C)CC  145

---

N=C(N)C1CCOC1=O  0
C=CC1=C(N)NOC1O  279
NC1NOC=C1CC=O  294
NC1=C2CCOC2ON1  301